Easiest reactions found, calculated (electronic energies, gas phase; reactants and products apart; closed-shell steps only; from a machine-learned potential)

reactant: CC/N=N\C(C)(C)CC
product: C=C.CCNN=C(C)C
barrier: 58.1 ± 0.7 kcal/mol
reaction energy: 10.5 ± 0.7 kcal/mol

reactant: CC/N=N\C(C)(C)CC
product: C/C=N/N=C(C)C.CC
barrier: 72.8 ± 0.7 kcal/mol
reaction energy: -4.5 ± 0.7 kcal/mol

reactant: CC/N=N\C(C)(C)CC
product: C.C/C=N/N=C(\C)CC
barrier: 74.1 ± 0.6 kcal/mol
reaction energy: -6.5 ± 0.7 kcal/mol

* * *

reactant: CC[C@]1([C@@H](C)N)C=N1
product: [C-]#[N+][C@@H](CC)[C@@H](C)N
barrier: 41.5 ± 0.6 kcal/mol
reaction energy: -21.9 ± 0.6 kcal/mol

reactant: CC[C@]1([C@@H](C)N)C=N1
product: CC[C@H](C#N)[C@@H](C)N
barrier: 45.8 ± 2.1 kcal/mol
reaction energy: -43.0 ± 0.6 kcal/mol

reactant: CC[C@]1([C@@H](C)N)C=N1
product: CC[C@@]12N[C@@H]1N[C@@H]2C
barrier: 54.4 ± 0.6 kcal/mol
reaction energy: 1.6 ± 0.6 kcal/mol

reactant: CC[C@]1([C@@H](C)N)C=N1
product: [CH]/N=C(/CC)C(C)N
barrier: 55.8 ± 0.6 kcal/mol
reaction energy: 10.2 ± 0.6 kcal/mol

reactant: CC[C@]1([C@@H](C)N)C=N1
product: CC=N.CCC1=NC1
barrier: 57.2 ± 0.6 kcal/mol
reaction energy: 15.9 ± 0.6 kcal/mol

reactant: CC[C@]1([C@@H](C)N)C=N1
product: C.CCC1(C=N)C=N1
barrier: 84.1 ± 2.1 kcal/mol
reaction energy: 14.5 ± 0.6 kcal/mol

* * *

reactant: BNC(=C)C.CC(Br)=C=N
product: BNC(C)(C)C(C)(Br)C#N
barrier: 17.8 ± 0.7 kcal/mol
reaction energy: -47.6 ± 0.7 kcal/mol

reactant: BNC(=C)C.CC(Br)=C=N
product: BN[C@H](C)C[C@](C)(Br)C#N
barrier: 25.2 ± 0.7 kcal/mol
reaction energy: -45.1 ± 0.7 kcal/mol

reactant: BNC(=C)C.CC(Br)=C=N
product: BN=C(C)CN/C=C(\C)Br
barrier: 50.4 ± 0.7 kcal/mol
reaction energy: -18.8 ± 0.7 kcal/mol

* * *

reactant: CC[C@]12C[C@H]1CC=C2C
product: C=C/C(C)=C(\C=C)CC
barrier: 56.8 ± 2.0 kcal/mol
reaction energy: 10.5 ± 0.4 kcal/mol

reactant: CC[C@]12C[C@H]1CC=C2C
product: C/C=C1/C(C)=CCC1C
barrier: 66.5 ± 2.0 kcal/mol
reaction energy: -11.3 ± 0.4 kcal/mol

reactant: CC[C@]12C[C@H]1CC=C2C
product: CCC1=C(C)CCC=C1
barrier: 69.0 ± 0.4 kcal/mol
reaction energy: -9.7 ± 0.4 kcal/mol

reactant: CC[C@]12C[C@H]1CC=C2C
product: CCC1(C)C=CC=C1C
barrier: 84.9 ± 0.4 kcal/mol
reaction energy: -8.9 ± 0.4 kcal/mol

* * *

reactant: C=C=NCC(=C)CF
product: C=C(CF)CCC#N
barrier: 22.1 ± 0.6 kcal/mol
reaction energy: -31.6 ± 0.6 kcal/mol

reactant: C=C=NCC(=C)CF
product: C#CN1CC1(C)CF
barrier: 53.1 ± 0.6 kcal/mol
reaction energy: 22.9 ± 0.6 kcal/mol

reactant: C=C=NCC(=C)CF
product: C#CCF.C=CN=C
barrier: 70.6 ± 0.6 kcal/mol
reaction energy: 35.5 ± 0.6 kcal/mol

reactant: C=C=NCC(=C)CF
product: C=C1C/C(=C\F)CN1
barrier: 74.8 ± 0.6 kcal/mol
reaction energy: -21.6 ± 0.6 kcal/mol

* * *

reactant: CC#CCN(CC)CCl
product: C=C=C(C)Cl.C=NCC
barrier: 48.9 ± 0.6 kcal/mol
reaction energy: 21.8 ± 0.6 kcal/mol

reactant: CC#CCN(CC)CCl
product: C=C=CC.CC/N=C/Cl
barrier: 52.1 ± 0.6 kcal/mol
reaction energy: 17.5 ± 0.6 kcal/mol

reactant: CC#CCN(CC)CCl
product: C=C=CC.CC/N=C\Cl
barrier: 61.8 ± 0.6 kcal/mol
reaction energy: 15.1 ± 0.7 kcal/mol

reactant: CC#CCN(CC)CCl
product: C=C=[C-]C[NH+](CC)CCl
barrier: 65.1 ± 0.6 kcal/mol
reaction energy: 60.9 ± 0.6 kcal/mol

* * *

reactant: CCC(Cl)(C=S)CBr
product: CC/C(C=S)=C\Br.Cl
barrier: 55.0 ± 0.6 kcal/mol
reaction energy: 12.2 ± 0.6 kcal/mol

reactant: CCC(Cl)(C=S)CBr
product: C/C=C(/C=S)CBr.Cl
barrier: 58.2 ± 0.6 kcal/mol
reaction energy: 13.9 ± 0.6 kcal/mol

reactant: CCC(Cl)(C=S)CBr
product: CCC(=C=S)CBr.Cl
barrier: 61.5 ± 0.6 kcal/mol
reaction energy: 16.7 ± 0.6 kcal/mol

reactant: CCC(Cl)(C=S)CBr
product: Br.CC/C(Cl)=C/C=S
barrier: 66.3 ± 2.2 kcal/mol
reaction energy: 12.7 ± 0.6 kcal/mol

reactant: CCC(Cl)(C=S)CBr
product: CC(C=S)(CCl)CBr
barrier: 72.1 ± 0.6 kcal/mol
reaction energy: -0.9 ± 0.6 kcal/mol

* * *

reactant: C#C/C(S)=C(/N)CN
product: C#CC([S-])C(=[NH2+])CN
barrier: 39.1 ± 0.6 kcal/mol
reaction energy: 21.4 ± 0.6 kcal/mol

reactant: C#C/C(S)=C(/N)CN
product: C#CC(=S)C(=C)N.N
barrier: 55.1 ± 0.6 kcal/mol
reaction energy: 15.0 ± 0.6 kcal/mol

reactant: C#C/C(S)=C(/N)CN
product: C=C=C([S-])C(=[NH2+])CN
barrier: 55.2 ± 0.6 kcal/mol
reaction energy: 6.6 ± 0.6 kcal/mol

reactant: C#C/C(S)=C(/N)CN
product: C=C=C(S)C1(N)CN1
barrier: 61.1 ± 0.6 kcal/mol
reaction energy: 19.5 ± 0.6 kcal/mol

reactant: C#C/C(S)=C(/N)CN
product: C#C[C@H](S)[C@]1(N)CN1
barrier: 71.9 ± 0.6 kcal/mol
reaction energy: 21.4 ± 0.6 kcal/mol